Calculated relative energies of isomers, kcal/mol (gas phase, electronic energies; best shapes found; from a machine-learned potential, ±0.6 kcal/mol)

| isomer | energy |
|---|---|
| CS(=O)C([O-])C[S+](C)C | 0.0 |
| COC(C[S+](C)C)S[O-] | 4.2 |
| CS(=O)C(O)[CH-][S+](C)C | 5.5 |
| [CH2-][S+](C)CC(O)S(C)=O | 6.7 |

| isomer | energy |
|---|---|
| S=C1CC=NCC1 | 0.0 |
| SC1=CCN=CC1 | 1.5 |
| C/C=N\CC=C=S | 25.8 |